[1,3] hydrogen shift, calculated reaction energy (gas phase, no zero-point energy; closed-shell steps only; machine-learned potential, ±0.6 kcal/mol)

(reaction energy; kcal/mol)
C=CC1CCON1C(=O)OC | C=[C-]C1CCO[NH+]1C(=O)OC | +81.2
O=C(O)C/C=[NH+]\[B-](F)(F)F | OC(O)=C/C=[NH+]\[B-](F)(F)F | +17.2
CC/C(NN)=C(\O)CN | CC/C(=N\N)C(O)CN | -10.5
C=C(C)C(F)[SiH3] | CC(C)=C(F)[SiH3] | -5.3
C/N=N/C(S)=C=O | C=NNC(S)=C=O | +3.8
CCNNCOC(=O)CS | CCNNCO/C(O)=C\S | +26.1
CNC(Cl)N=O | CN/C(Cl)=N\O | -15.6
C=C(Cl)N(C)C(=C)NC | C=C(Cl)[NH+](C)C(=C)[N-]C | +43.9
CN(C)C(N)CON | C[NH+](C)C(N)[CH-]ON | +55.5
NNC(=S)C(=O)F | N/N=C(/S)C(=O)F | +5.3